[1,2] hydrogen shift, calculated reaction energy and barrier (electronic energies, gas phase; closed-shell steps only)

reaction energy, barrier in kcal/mol
C/[S+]=C1\C=C(C)[BH2-]N1C>>CSC1=CC(C)BN1C  -10 ± 1  11 ± 1
C/[S+]=C1\C=C(C)[BH2-]N1C>>CSC1=CC(C)=[BH-][NH+]1C  22 ± 1  41 ± 1
CN1NN=C1SN>>C[N+]1=C(SN)N[N-]1  9 ± 1  43 ± 1
CC1=C=NCC(O)=C1>>Cc1[c-][nH+]cc(O)c1  -28 ± 1  48 ± 1
CC([SiH3])N(C)/C=C\F>>CC([SiH3])N(C)[C]CF  22 ± 1  57 ± 1
C/N=C1/CC=CS1>>C[N-]C1=CCC=[S+]1  51 ± 2  60 ± 1
CC1=CNC(F)CS1>>C[C@@H]1[C]N[C@H](F)CS1  39 ± 1  61 ± 1
C#CC1C=C(C)C(=O)N1>>C#CC1=CC(C)=C([O-])[NH2+]1  32 ± 1  65 ± 1
O=C[C@@]12C=NC[C@@H]1OCO2>>O=C[C@@]12C=[NH+][CH-][C@@H]1OCO2  35 ± 1  74 ± 1
CCCN1N=CCC1C>>CCCN1N[C]CC1C  39 ± 1  76 ± 1